Calculated reactions, lowest barriers found (gas phase, no zero-point energy; closed-shell steps only; from a machine-learned potential)

C[C@@H]1OC[C@@H]2O[C@]12C
* C[C@@H]1OCC(=O)[C@@H]1C, ΔE -20.5 ± 0.3 kcal/mol   Ea = 57.5 ± 2.0 kcal/mol
* C/C=C(\C)OCC=O, ΔE 0.5 ± 0.3 kcal/mol   Ea = 58.9 ± 0.3 kcal/mol
* C=C1[C@H](C)OC[C@@H]1O, ΔE -5.0 ± 0.3 kcal/mol   Ea = 60.9 ± 0.3 kcal/mol
* C[C@@H]1OC=C[C@]1(C)O, ΔE -13.8 ± 0.3 kcal/mol   Ea = 64.8 ± 0.3 kcal/mol